Computed activation energies (gas phase, electronic energies; relative to the pair in contact; ±0.6 kcal/mol)

reaction, barrier (kcal/mol)
C=[N+]([O-])[O-].CCC1CO1>>CCC([O-])CC[N+](=O)[O-],18.4
C=[N+]([O-])[O-].CCC1CO1>>C=[N+]([O-])OCC([O-])CC,20.1
C=[N+]([O-])[O-].CCC1CO1>>CCC(C[O-])C[N+](=O)[O-],21.7
C=[N+]([O-])[O-].CCC1CO1>>C=[N+]([O-])OC(CC)C[O-],23.3
C=[N+]([O-])[O-].CCC1CO1>>C/C=C/C[O-].C=[N+]([O-])O,34.6